Loss of water: 15 computed examples (gas phase, no zero-point energy; products apart; closed-shell steps only; machine-learned potential)

barrier, reaction energy in kJ/mol
OC(O)(CCl)CC1CO1>>O.O/C(=C/C1CO1)CCl  292 ± 3  92 ± 3
CC(O)(O)CCF>>CC(=O)CCF.O  183 ± 2  42 ± 2
CC(C)(C)C(C)(O)O>>C=C(O)C(C)(C)C.O  275 ± 1  77 ± 1
OC(O)COC(F)(F)F>>O.O/C=C/OC(F)(F)F  316 ± 3  94 ± 3
CC(=O)OCC(O)O>>CC(=O)O/C=C/O.O  328 ± 1  98 ± 1
CC(C)(C)C(O)(O)Cc1cccs1>>CC(C)(C)C(=O)Cc1cccs1.O  183 ± 4  40 ± 4
OC(O)(O)CF>>O.OC(O)=CF  297 ± 2  114 ± 2
COC(O)(O)CCF>>CO/C(O)=C/CF.O  268 ± 2  95 ± 2
CCC(C)(C)C(O)(F)CC>>C/C=C(/F)C(C)(C)CC.O  326 ± 3  101 ± 3
OC(O)Cc1ccco1>>O.O/C=C/c1ccco1  296 ± 2  69 ± 2
NC1(/C(Cl)=N\O)CC1(O)O>>NC1(/C(Cl)=N\O)CC1=O.O  209 ± 3  96 ± 3
OC(O)Cc1ccccc1>>O.O/C=C/c1ccccc1  295 ± 2  75 ± 2
CC#CC(O)(O)CC(=O)O>>CC#C/C(O)=C/C(=O)O.O  261 ± 2  24 ± 2
Cc1ccc(C(O)(O)CN)cc1>>Cc1ccc(C(=O)CN)cc1.O  197 ± 4  42 ± 4
OC(O)(CCl)CC1CO1>>O.O/C(=C/Cl)CC1CO1  316 ± 3  101 ± 3